Addition, calculated (gas phase, no zero-point energy; relative to separate molecules; closed-shell steps only; machine-learned potential)

(barrier, reaction energy; kJ/mol)
B.FC(F)(F)c1ccc(CS)cc1 → B[C@@H]1C=C(CS)C=C[C@H]1C(F)(F)F: 54 ± 4, -18 ± 4
CS.c1ccncc1 → CSC1C=CC=CN1: 135 ± 3, 23 ± 2
O=CO.SCC1CO1 → OC(O)SCC1CO1: 138 ± 2, -1 ± 2
O=CO.SCc1cccs1 → O=COC1(CS)CC=CS1: 164 ± 3, 29 ± 3
C=C([SiH3])NO.NC(F)OC=O → C=C([SiH3])NO[C@@H](O)O[C@H](N)F: 168 ± 3, -18 ± 3
OCS.c1cc[nH]c1 → OCSC1CC=CN1: 183 ± 2, 5 ± 2
CCS.P → CCS[PH4]: 185 ± 1, 110 ± 1
O=[N+]([O-])O.SCc1ccccc1 → O=[N+]([O-])OC1C=C(CS)C=CC1: 187 ± 4, 65 ± 4
CN(C)CS.c1c[nH]cn1 → CN(C)CSC1N=CCN1: 188 ± 3, 29 ± 3
C1=CCC=C1.SCc1ccncc1 → SCc1ccncc1C1C=CCC1: 201 ± 4, -84 ± 4
C=CO.O=C(O)CCS → O=C(O)CCSCCO: 223 ± 3, -77 ± 3
FC(F)(F)c1ccc(CS)cc1.O=CO → O=COC1(C(F)(F)F)C=CC(CS)=CC1: 227 ± 4, 94 ± 4
Nc1ccccc1.SCS → N[C@@H]1C=CC=C[C@H]1SCS: 287 ± 9, 65 ± 3
N#CCCS.c1c[nH]cn1 → SCC/C=N/C1C=NC=N1: 287 ± 3, 76 ± 3
C=P.CC(C)CS → CPCC(C)CS: 304 ± 2, -113 ± 2